Calculated reaction energies (gas phase, electronic energies; products apart; ±0.6 kcal/mol)

reaction, reaction energy (kcal/mol)
C[C@@H]1OCCN1[C@@H](C)O -> CC1NCCO1.CC=O | 11.6
C[C@@H]1OCCN1[C@@H](C)O -> C=CN([C@H](C)O)[C@@H](C)O | 5.8